[3,3] sigmatropic shift: 6 computed examples (gas phase, no zero-point energy; from a machine-learned potential, ±0.6 kcal/mol)

(barrier, reaction energy; kcal/mol)
N#COC/N=C\O | C=NC(O)N=C=O | 21.9 | -18.7
C#CC1C[S+]1C(C)=O | CC1=[S+]CC=C=CO1 | 20.9 | 1.1
C=C(C)OC(C)C(=C)S | C/C=C(/S)CCC(C)=O | 36.8 | -17.6
C=CC(=C)C/N=C\CS | C=C=CCC(CS)N=C | 41.6 | 12.3
CC(=N)SN(C)C#N | CN=C=NNC(C)=S | 48.4 | 12.4
C=CCC(=C=CO)C(=O)Br | C=CCC(O)C#CC(=O)Br | 36.8 | 7.4